Computed barriers and reaction energies (gas phase, electronic energies; relative to separate molecules; products apart, ions in contact; closed-shell steps only; from a machine-learned potential)

CC(=[O:1])[S:2][C:3](C)(C)[CH3:4] → CC([OH:1])=[S:2].C[C:3](C)=[CH2:4] (fragmentation): broken S2–C3, C4–H5; formed O1–H5; reaction energy 26.4 ± 0.6 kcal/mol, activation energy 50.2 ± 0.6 kcal/mol

CC(=[O:1])[S:2][C:3](C)(C)C → CC([O:1][C:3](C)(C)C)=[S:2] ([1,3] shift of a group): broken S2–C3; formed O1–C3; reaction energy 12.0 ± 0.6 kcal/mol, activation energy 59.0 ± 0.6 kcal/mol

CC(C)(C)[S:3][C:2](=O)[CH3:1] → CC(C)(C)[SH:3].O=[C:2]=[CH2:1] (loss of ketene): broken C1–H4, C2–S3; formed S3–H4; reaction energy 33.9 ± 0.6 kcal/mol, activation energy 67.2 ± 0.6 kcal/mol

CC(C)(C)SC([CH3:1])=[O:2] → CC(C)(C)SC(=[CH2:1])[OH:2] ([1,3] hydrogen shift): broken C1–H3; formed O2–H3; reaction energy 19.7 ± 0.6 kcal/mol, activation energy 69.3 ± 0.6 kcal/mol


CC(/N=[CH:1]/C)=C(C)[CH3:2] → CC(/C(C)=N\[CH2:1]C)=[CH2:2] ([1,5] hydrogen shift): broken C2–H3; formed C1–H3; reaction energy 3.4 ± 0.6 kcal/mol, activation energy 38.8 ± 0.6 kcal/mol


C=NC(=C)C[N:1]1N[N:2]1C → C=NC(=C)C/[N:1]=[NH+]/[N-:2]C (ring opening): broken N1–N2; reaction energy -15.3 ± 0.6 kcal/mol, activation energy 33.1 ± 0.6 kcal/mol

C=NC(=C)C[N:1]1N(C)[NH:2]1 → C=NC(=C)C/[N:1]=[N+](\C)[NH-:2] (ring opening): broken N1–N2; reaction energy -20.2 ± 0.6 kcal/mol, activation energy 34.6 ± 2.1 kcal/mol

C=NC(=[CH2:1])[CH2:2][N:3]1N(C)[NH:4]1 → C=NC([CH3:1])=[CH2:2].CN1[N:3]=[N:4]1 (fragmentation): broken C2–N3, N4–H5; formed C1–H5; reaction energy 7.2 ± 0.7 kcal/mol, activation energy 38.8 ± 0.7 kcal/mol

C=NC(=C)C[N:1]1N[N:2]1[CH3:3] → C=NC(=C)C[NH:1]N[N:2]=[CH2:3] (rearrangement): broken N1–N2, C3–H4; formed N1–H4; reaction energy -23.3 ± 0.6 kcal/mol, activation energy 69.5 ± 0.6 kcal/mol


CC1(F)C(=[O:1])[CH2:2][N:3]1[NH2:4] → CC(F)(C([OH:1])=[CH2:2])[N:3]=[NH:4] (rearrangement): broken C2–N3, N4–H5; formed O1–H5; reaction energy -1.2 ± 0.6 kcal/mol, activation energy 29.5 ± 0.6 kcal/mol

CC1(F)C(=O)[CH2:1][N:2]1N → CC(F)(C([O-])=[CH2:1])[N:2]=[NH2+] (ring opening): broken C1–N2; reaction energy 34.2 ± 2.1 kcal/mol, activation energy 34.5 ± 2.1 kcal/mol

C[C:1]1(F)[C:2](=O)[CH2:3][N:4]1N → C/[C:1](F)=[N:4]/N.O=[C:2]=[CH2:3] (retro-[2+2] cycloaddition): broken C1–C2, C3–N4; reaction energy 4.8 ± 0.6 kcal/mol, activation energy 35.8 ± 2.1 kcal/mol

C[C:1]1(F)[C:2](=O)[CH2:3][N:4]1N → C[C:1](F)=[C:2]=O.N[N:4]=[CH2:3] (retro-[2+2] cycloaddition): broken C1–N4, C2–C3; reaction energy 32.5 ± 0.6 kcal/mol, activation energy 44.1 ± 0.6 kcal/mol

C[C:1]1(F)C(=O)C[N:2]1N → C/[C:1](F)=C(/[O-])C[N:2]=[NH2+] (ring opening): broken C1–N2; reaction energy 42.9 ± 2.1 kcal/mol, activation energy 44.7 ± 2.1 kcal/mol

CC1(F)C(=O)[CH2:1][N:2]1[NH2:3] → CC1(F)C(=O)[CH:1]=[N:2]1.[NH3:3] (loss of ammonia): broken C1–H4, N2–N3; formed N3–H4; reaction energy -5.6 ± 0.6 kcal/mol, activation energy 52.6 ± 0.6 kcal/mol


CC1=C(C=[S:1])[C@@:2]2(Cl)C[C@@H:3]12 → CC1=[CH:3]C[C:2]2(Cl)C1=C[S:1]2 ([1,5] shift of a group): broken C2–C3; formed S1–C2; reaction energy -25.2 ± 0.6 kcal/mol, activation energy 18.4 ± 0.8 kcal/mol

CC1=[C:1](C=S)[C@@]2(Cl)[CH2:2][C@@H:3]12 → CC1=[CH:3][C@@]2(Cl)[C@:1]1(C=S)[CH2:2]2 ([1,3] shift of a group): broken C2–C3; formed C1–C2; reaction energy 1.5 ± 0.7 kcal/mol, activation energy 23.7 ± 0.7 kcal/mol

Cl[C@]12C[C@H]1C([CH3:1])=C2C=[S:2] → Cl[C@]12C[C@H]1C(=[CH2:1])/C2=C\[SH:2] ([1,5] hydrogen shift): broken C1–H3; formed S2–H3; reaction energy -3.7 ± 0.7 kcal/mol, activation energy 25.8 ± 0.6 kcal/mol


C[C:1]#C[CH2:2][CH:3]1[CH2:4][O:5]1 → C[C:1](=C=[CH2:2])[CH2:4][CH:3]=[O:5] (rearrangement): broken C2–C3, C4–O5; formed C1–C4; reaction energy -20.6 ± 0.3 kcal/mol, activation energy 55.5 ± 0.3 kcal/mol

CC#C[CH2:1][CH:2]1C[O:3]1 → CC#C/[CH:1]=[CH:2]/C[OH:3] (rearrangement): broken C1–H4, C2–O3; formed O3–H4; reaction energy -12.7 ± 0.3 kcal/mol, activation energy 59.5 ± 0.3 kcal/mol

CC#CC[CH:1]1[CH2:2][O:3]1 → CC#CC[C:1]([CH3:2])=[O:3] (rearrangement): broken C1–H4, C2–O3; formed C2–H4; reaction energy -28.2 ± 0.3 kcal/mol, activation energy 61.8 ± 2.0 kcal/mol

CC#CC[CH:1]1[CH2:2][O:3]1 → CC#CC[CH2:1][CH:2]=[O:3] (rearrangement): broken C1–O3, C2–H4; formed C1–H4; reaction energy -22.6 ± 0.3 kcal/mol, activation energy 63.3 ± 2.0 kcal/mol


C[S+](C)[CH2-:2].FC(F)(F)C#[CH:1] → C[S+](C)[CH2:2]/[CH:1]=[C-]/C(F)(F)F (addition): formed C1–C2; reaction energy -28.3 ± 0.7 kcal/mol, activation energy 15.4 ± 0.7 kcal/mol


C[C@H]1O[C@@H]1N=[NH:3].F[CH:1](Cl)[Br:2] → C[C@H]1O[C@@H]1/N=[N:3]/[C@H:1](F)Cl.[BrH:2] (exchange): broken C1–Br2, N3–H4; formed C1–N3, Br2–H4; reaction energy -8.6 ± 0.7 kcal/mol, activation energy 56.7 ± 0.7 kcal/mol


CC(C)(C[OH:3])[NH:2]/C=[CH:1]\C → CC(C)(C[OH:3])/[N:2]=C/[CH2:1]C (rearrangement): broken N2–H4, O3–H5; formed C1–H5, O3–H4; reaction energy -4.2 ± 0.6 kcal/mol, activation energy 52.6 ± 0.7 kcal/mol

C/[CH:1]=C\[NH:2][C:3](C)(CO)[CH3:4] → C[C:3](CO)=[CH2:4].C[CH2:1]C=[NH:2] (fragmentation): broken N2–C3, C4–H5; formed C1–H5; reaction energy 19.7 ± 0.6 kcal/mol, activation energy 53.2 ± 0.6 kcal/mol

C/C=C\N[C:1](C)(C)[CH2:2][OH:3] → C/C=C\N[CH:1](C)C.[CH2:2]=[O:3] (loss of formaldehyde): broken C1–C2, O3–H4; formed C1–H4; reaction energy 22.2 ± 0.6 kcal/mol, activation energy 96.9 ± 0.6 kcal/mol

C/C=C\[NH:1][C:2](C)(CO)[CH3:3] → C/C=C\[N:1]=[C:2](\C)CO.[CH4:3] (loss of methane): broken N1–H4, C2–C3; formed C3–H4; reaction energy 17.6 ± 0.6 kcal/mol, activation energy 102.5 ± 0.6 kcal/mol

CC(C)(N/[CH:2]=[CH:1]\C)[CH2:3]O → CC1(C)N[C@H:2]([CH2:1]C)[C@@H:3]1O (rearrangement): broken C3–H4; formed C1–H4, C2–C3; reaction energy 3.2 ± 0.6 kcal/mol, activation energy 102.7 ± 0.7 kcal/mol


C=C[C@@:1]([O-])(C[C@H:2]1CO1)[OH:3] → C=C[C:1](=O)C[C-:2]1CO1.[OH2:3] (loss of water): broken C1–O3, C2–H4; formed H4–O3; reaction energy 24.8 ± 0.4 kcal/mol, activation energy 27.1 ± 0.4 kcal/mol


C[C@@H]1C[C@H:1]2[CH2:2][C@@:3]2(CCl)[C@@H]1C → C[C@@H]1C[C:1](=[CH2:2])[C@@H:3](CCl)[C@@H]1C (rearrangement): broken C1–H4, C2–C3; formed C3–H4; reaction energy -4.6 ± 0.7 kcal/mol, activation energy 66.5 ± 0.7 kcal/mol

C[C@@H]1C[C@H]2[CH2:1][C@@:2]2(CCl)[C@@H:3]1C → C[C@@H]1C[C@@H]([CH3:1])[C:2](CCl)=[C:3]1C (rearrangement): broken C1–C2, C3–H4; formed C1–H4; reaction energy -9.6 ± 0.7 kcal/mol, activation energy 77.8 ± 0.7 kcal/mol

C[C@@H]1C[C@H]2[CH2:1][C@@:2]2([CH2:3]Cl)[C@@H]1C → C[C@@H]1C[C@@H]([CH3:1])/[C:2](=[CH:3]/Cl)[C@@H]1C (rearrangement): broken C1–C2, C3–H4; formed C1–H4; reaction energy -5.2 ± 0.7 kcal/mol, activation energy 81.5 ± 2.1 kcal/mol

C[C@@H]1C[C@H:1]2[CH2:2][C@@:3]2([CH2:4]Cl)[C@@H]1C → C[C@H](C[CH:1]=[CH2:2])[C@@H](C)/[CH:3]=[CH:4]\Cl (rearrangement): broken C1–C3, C2–C3, C4–H5; formed C3–H5; reaction energy 15.7 ± 0.7 kcal/mol, activation energy 96.4 ± 0.7 kcal/mol

C[C@@H]1C[C@H]2C[C@@:1]2([CH2:2]Cl)[C@@H:3]1C → C[C@H](C[C@H]1C/[C:1]1=[CH:2]\Cl)[CH2:3]C (rearrangement): broken C1–C3, C2–H4; formed C3–H4; reaction energy 30.8 ± 0.7 kcal/mol, activation energy 115.8 ± 2.1 kcal/mol


C[C@@](N)(N=N)O[C@@H:2]([SiH2:1]C)[Br:3] → C[C@@](N)(N=N)O[CH2:2][Si@H:1](C)[Br:3] (rearrangement): broken Si1–H4, C2–Br3; formed Si1–Br3, C2–H4; reaction energy -34.3 ± 0.7 kcal/mol, activation energy 37.9 ± 0.7 kcal/mol

C[SiH2][C@@H](Br)O[C@:1](C)([NH2:2])[N:3]=N → C[SiH2]C(Br)O[C:1](C)=[NH:2].N=[NH:3] (fragmentation): broken C1–N3, N2–H4; formed N3–H4; reaction energy 12.7 ± 0.7 kcal/mol, activation energy 57.5 ± 0.7 kcal/mol